Lowest calculated barriers found (gas phase, electronic energies; machine-learned potential, ±3 kJ/mol)

**C=C([SiH3])C#CSN=C=C=O**

| product | barrier (kJ/mol) | reaction energy (kJ/mol) |
|---|---|---|
| C=C([SiH3])C(=C=S)C(=O)C#N | 5 | -259 |
| C=C1[SiH2]/C1=C/SN=C=C=O | 258 | 32 |